Computed activation energies (gas phase, no zero-point energy; ±0.6 kcal/mol)

Reactions of CCCC(S)(CC)OC

| product | barrier (kcal/mol) |
|---|---|
| CCCC(=S)CC.CO | 39.6 |
| CC.CCCC(=S)OC | 74.1 |
| CCC.CCC(=S)OC | 77.6 |
| C=C.CCCC(S)OC | 113.2 |